Computed activation energies (gas phase, electronic energies; closed-shell steps only)

CC[C@@]12C[NH:1][O:2][C@@H:3](O1)[CH2:4]O2 → CCC1(O[CH:3]=[O:2])C[NH:1][CH2:4]O1 (rearrangement): broken N1–O2, C3–C4; formed N1–C4; barrier 63.1 ± 2.1 kcal/mol

CC[C@@:1]12O[C@@H](C[O:3]1)ON[CH2:2]2 → CC[C:1]1=[CH:2]NOC(C[OH:3])O1 (rearrangement): broken C1–O3, C2–H4; formed O3–H4; barrier 66.9 ± 0.7 kcal/mol

CC[C@@]12OC[C@@H:4]([O:3][NH:2][CH2:1]1)[O:5]2 → CC[C@@]1(OC[CH:4]=[O:3])[C@H:1]([NH2:2])[O:5]1 (rearrangement): broken C1–H6, N2–O3, C4–O5; formed C1–O5, N2–H6; barrier 72.0 ± 0.7 kcal/mol

CC[C@@]12CN[O:1][C@@H:2](O1)[CH2:3]O2 → CCC1(CN[OH:1])O[CH:2]=[CH:3]O1 (rearrangement): broken O1–C2, C3–H4; formed O1–H4; barrier 77.9 ± 0.7 kcal/mol

O=Cc1c([O-])c[nH+:1][s:2]1 → O=CC(C(=O)C=[NH:1])=[S:2] (ring opening): broken N1–S2; barrier 26.5 ± 0.6 kcal/mol

O=Cc1c([O-])c[nH+:1][s:2]1 → O=Cc1c([O-])c[n:1][sH+:2]1 ([1,2] hydrogen shift): broken N1–H3; formed S2–H3; barrier 47.0 ± 0.6 kcal/mol

O=Cc1s[nH+][cH:2]c1[O-:1] → [O-]/C=C1/S[NH+]=[C:2]=C1[OH:1] ([1,3] hydrogen shift): broken C2–H3; formed O1–H3; barrier 58.8 ± 0.6 kcal/mol

C/C(C(O)=[CH2:1])=[CH:2]\Br → CC1=C(O)[CH2:1][CH:2]1Br (ring closure (ring of 4)): formed C1–C2; barrier 38.5 ± 0.5 kcal/mol

C/[C:3](C(=[CH2:1])[OH:2])=[CH:4]\Br → C[C:3]1([CH2:4]Br)C(=[O:2])[CH2:1]1 (rearrangement): broken O2–H5; formed C1–C3, C4–H5; barrier 55.7 ± 0.5 kcal/mol